Isomers, calculated energies in kcal/mol (electronic energies, gas phase; best shapes found; from a machine-learned potential, ±0.5 kcal/mol)

C=C(C)C1=CC(=O)CC1 < CC(C)=C1C=CC(O)=C1 < C=C(C)C1=CC(O)=CC1 < C=C(C)C1=CCC(O)=C1 < C=C(C)C1C=CC(O)=C1 < CC1=C2C[C@@H]3[C@H]2[C@]3(O)C1
0, 11, 13, 15, 21, 87

---

C[C@@H]1C=C[C@@]2(C)SC[C@@H]12 < C/C=C/C=C(/C)CC=S < C/C=C\C=C(\C)CC=S < CC=C=CC1(C)CCS1
0, 17, 18, 30